Easiest reactions found, calculated (gas phase, electronic energies; reactants and products apart; machine-learned potential)

Start: BC1(O)CCCO1
* [BH3-]C1CC[O+]=C1O, barrier 28.9 ± 0.5 kcal/mol, ΔE = 6.5 ± 0.5 kcal/mol

---

Start: NCO[C@]1(P)O[C@@H]1S
* C=N.O=C(P)C(O)S, barrier 34.8 ± 0.6 kcal/mol, ΔE = -4.3 ± 0.6 kcal/mol
* NCOC(P)(S)C=O, barrier 35.3 ± 0.6 kcal/mol, ΔE = -15.6 ± 0.6 kcal/mol
* NCOC(O)(P)C=S, barrier 38.0 ± 0.6 kcal/mol, ΔE = -14.5 ± 0.6 kcal/mol
* NCOC(=P)C(O)S, barrier 38.0 ± 0.6 kcal/mol, ΔE = -13.7 ± 0.6 kcal/mol
* NCOC(=O)C(P)S, barrier 38.7 ± 0.6 kcal/mol, ΔE = -39.2 ± 0.6 kcal/mol
* NCO.P=C1OC1S, barrier 56.6 ± 0.6 kcal/mol, ΔE = 21.1 ± 0.6 kcal/mol

---

Start: C=C(O)/C=N/C.C=C(O)C(N)=O
* C=C(OC(C)(O)/C=N/C)C(N)=O, barrier 38.0 ± 0.8 kcal/mol, ΔE = -10.8 ± 0.8 kcal/mol
* C=C(O)/C(C/C(O)=C(\N)O)=N/C, barrier 90.1 ± 0.9 kcal/mol, ΔE = 3.5 ± 0.8 kcal/mol

---

Start: CC1(C=S)CO1.S=C1C=CPC1
* C[C@]1([C@@H](S)[C@H]2C=PCC2=S)CO1, barrier 26.3 ± 0.8 kcal/mol, ΔE = -18.6 ± 0.9 kcal/mol

---

Start: NC[NH2+]C1CO1
* [NH3+]CNC1CO1, barrier 27.2 ± 0.4 kcal/mol, ΔE = -5.5 ± 0.4 kcal/mol
* CC(=O)[NH2+]CN, barrier 60.4 ± 2.0 kcal/mol, ΔE = -28.6 ± 0.4 kcal/mol
* CO/C=[NH+]\CN, barrier 73.8 ± 0.4 kcal/mol, ΔE = -23.3 ± 0.4 kcal/mol

---

Start: CC(=S)OC(=O)Cl
* CC(=O)SC(=O)Cl, barrier 16.2 ± 0.5 kcal/mol, ΔE = -9.1 ± 0.5 kcal/mol
* CC(=S)Cl.O=C=O, barrier 31.2 ± 0.5 kcal/mol, ΔE = -18.9 ± 0.5 kcal/mol
* C=C=S.O=C(O)Cl, barrier 36.8 ± 0.5 kcal/mol, ΔE = 18.6 ± 0.5 kcal/mol
* CC1(Cl)OC(=O)S1, barrier 45.3 ± 0.6 kcal/mol, ΔE = -7.4 ± 0.5 kcal/mol
* C=C(S)OC(=O)Cl, barrier 61.9 ± 0.5 kcal/mol, ΔE = 7.8 ± 0.5 kcal/mol